Calculated reactions (gas phase, electronic energies; machine-learned potential)

Reactions of CC(C)[C@]1(C)CN[C@@H]1O
  CC(C)C(C)(C=O)CN   barrier 38 ± 1 kcal/mol
  CC(C)C(C)(C=N)CO   barrier 73 ± 2 kcal/mol
  CC(C)C(C)CNC=O   barrier 81 ± 1 kcal/mol